Loss of hydrogen sulfide, calculated (gas phase, no zero-point energy; products apart; closed-shell steps only; machine-learned potential)

(reaction energy, barrier; kJ/mol)
CC1=CCCC1(C)S → CC1=C(C)CC=C1.S: 73 ± 2, 194 ± 2
COC(N)/C(C)=C(/Br)CS → C=C(Br)C(=C)C(N)OC.S: 91 ± 3, 295 ± 3
CC(C)=CC(C)C(=N)S → CC(C)=CC(C)C#N.S: 28 ± 3, 236 ± 3
NCC1(S)CN=CS1 → NCc1cncs1.S: 13 ± 2, 222 ± 2
CC(C)=C(C=O)SS → C=C(C)C(=S)C=O.S: 110 ± 2, 210 ± 2
O=C1CC(S)CO1 → O=C1C=CCO1.S: 69 ± 2, 286 ± 2
C/N=C/CC(C)(C)S → C=C(C)C/C=N/C.S: 88 ± 2, 271 ± 2
N=C(O)/C(=C\O)CS → C=C(C=O)C(=N)O.S: 89 ± 2, 292 ± 2
CCC(F)(S)CCF → C/C=C(\F)CCF.S: 83 ± 2, 284 ± 2
O=C1OCCC1S → O=C1C=CCO1.S: 67 ± 2, 297 ± 9